Lowest calculated barriers found (gas phase, no zero-point energy; reactants and products apart)

CSCC=N.F

| product | barrier (kJ/mol) | reaction energy (kJ/mol) | kind |
|---|---|---|---|
| CSCC(N)F | 124 ± 2 | -70 ± 2 | addition |
| CS.N=CCF | 332 ± 9 | 57 ± 2 |  |
| CSC.N=CF | 368 ± 2 | 21 ± 2 |  |